Isomers by computed energy, kcal/mol (electronic energies, gas phase; best shapes found; ±0.4 kcal/mol)

SN1CCOC1 < C=CN(S)CO < C=[N+]([S-])CCO < C=NCCOS < C=[N+]([S-])COC
0.0, 2.6, 6.3, 15.6, 17.9